Lowest calculated barriers found (gas phase, no zero-point energy; reactants and products apart; closed-shell steps only; machine-learned potential)

Reactant: Cl[C@H]1CS[C@@H]1Br.N=CC#CCS
Product: NC=C=C(CS)[C@]1(Br)SC[C@@H]1Cl
Barrier: 49 ± 1 kcal/mol
Reaction energy: -23 ± 1 kcal/mol

Reactant: Cl[C@H]1CS[C@@H]1Br.N=CC#CCS
Product: NC=C=C(CS)[C@H]1S[C@H](Br)[C@H]1Cl
Barrier: 57 ± 1 kcal/mol
Reaction energy: -24 ± 1 kcal/mol

Reactant: Cl[C@H]1CS[C@@H]1Br.N=CC#CCS
Product: NC=C=C(CS)[C@]1(Cl)CS[C@@H]1Br
Barrier: 57 ± 1 kcal/mol
Reaction energy: -23 ± 1 kcal/mol

Reactant: Cl[C@H]1CS[C@@H]1Br.N=CC#CCS
Product: SCC#C/C=N/[C@H](Br)[C@@H](Cl)CS
Barrier: 58 ± 2 kcal/mol
Reaction energy: -20 ± 1 kcal/mol

* * *

Reactant: CC(O)CBr.F/C(Cl)=C\S
Product: C[C@H](CBr)O[C@](F)(Cl)CS
Barrier: 53 ± 1 kcal/mol
Reaction energy: -27 ± 1 kcal/mol

Reactant: CC(O)CBr.F/C(Cl)=C\S
Product: C[C@H](CBr)O[C@@](F)(Cl)CS
Barrier: 54 ± 1 kcal/mol
Reaction energy: -25 ± 1 kcal/mol

Reactant: CC(O)CBr.F/C(Cl)=C\S
Product: CC(CBr)O/C(F)=C/S.Cl
Barrier: 54 ± 1 kcal/mol
Reaction energy: -4 ± 1 kcal/mol

* * *

Reactant: O=CSC/C=C1/CC1O
Product: C=C(C=O)CCSC=O
Barrier: 38 ± 2 kcal/mol
Reaction energy: -29 ± 1 kcal/mol

Reactant: O=CSC/C=C1/CC1O
Product: C=C[C@H]1C[C@H]1O.O=C=S
Barrier: 44 ± 1 kcal/mol
Reaction energy: -18 ± 1 kcal/mol

Reactant: O=CSC/C=C1/CC1O
Product: O=COC1C/C1=C/CS
Barrier: 49 ± 1 kcal/mol
Reaction energy: -2 ± 1 kcal/mol

Reactant: O=CSC/C=C1/CC1O
Product: OC1=C(C2CSCO2)C1
Barrier: 67 ± 1 kcal/mol
Reaction energy: 20 ± 1 kcal/mol

Reactant: O=CSC/C=C1/CC1O
Product: C/C(C=O)=C/CSC=O
Barrier: 74 ± 1 kcal/mol
Reaction energy: -29 ± 1 kcal/mol

* * *

Reactant: C=C(NCC)C(C)OCCl
Product: C/C=C(\C)NCC.O=CCl
Barrier: 50 ± 1 kcal/mol
Reaction energy: 5 ± 1 kcal/mol

Reactant: C=C(NCC)C(C)OCCl
Product: C/C=C(/C)NCC.O=CCl
Barrier: 50 ± 1 kcal/mol
Reaction energy: 6 ± 1 kcal/mol

Reactant: C=C(NCC)C(C)OCCl
Product: C=C.CC(=N)C(C)OCCl
Barrier: 58 ± 1 kcal/mol
Reaction energy: 19 ± 1 kcal/mol

Reactant: C=C(NCC)C(C)OCCl
Product: CC/N=C(/C)C(C)OCCl
Barrier: 68 ± 1 kcal/mol
Reaction energy: 0 ± 1 kcal/mol

Reactant: C=C(NCC)C(C)OCCl
Product: C=C.C=C(N)C(C)OCCl
Barrier: 84 ± 1 kcal/mol
Reaction energy: 21 ± 1 kcal/mol

* * *

Reactant: CC1=[BH-]C[S+]=C1C
Product: BCSC(C)=C=C
Barrier: 65 ± 1 kcal/mol
Reaction energy: 50 ± 1 kcal/mol

Reactant: CC1=[BH-]C[S+]=C1C
Product: CB1SC(C)=C1C
Barrier: 73 ± 1 kcal/mol
Reaction energy: 2 ± 1 kcal/mol

* * *

Reactant: C/N=C1/CCSC1
Product: C=NC1=CSCC1.[H][H]
Barrier: 63 ± 1 kcal/mol
Reaction energy: 35 ± 1 kcal/mol

Reactant: C/N=C1/CCSC1
Product: CNC1=CCSC1
Barrier: 68 ± 1 kcal/mol
Reaction energy: 1 ± 1 kcal/mol

Reactant: C/N=C1/CCSC1
Product: C=NC(=C)CCS
Barrier: 70 ± 1 kcal/mol
Reaction energy: 18 ± 1 kcal/mol

Reactant: C/N=C1/CCSC1
Product: C=C/C(CS)=N/C
Barrier: 74 ± 1 kcal/mol
Reaction energy: 18 ± 1 kcal/mol

* * *

Reactant: C[C@H]1N=N[C@@H]1O.NOC1=CN1
Product: C[C@@H]1[C@@H](O)NN1[C@H]1N=C1ON
Barrier: 1 ± 1 kcal/mol
Reaction energy: -59 ± 1 kcal/mol

* * *

Reactant: COCC(=C=CN)C#CCN
Product: COC/C(C#CCN)=C\C=N
Barrier: 49 ± 1 kcal/mol
Reaction energy: -19 ± 1 kcal/mol

Reactant: COCC(=C=CN)C#CCN
Product: COCC(=C=C=CN)/C=C\N
Barrier: 55 ± 1 kcal/mol
Reaction energy: -18 ± 1 kcal/mol

* * *

Reactant: CC1=CO[C@H](C)[C@@H]1O[SiH3]
Product: CC1=C[C@@H](C)O[C@H]1O[SiH3]
Barrier: 50 ± 1 kcal/mol
Reaction energy: -6 ± 1 kcal/mol

Reactant: CC1=CO[C@H](C)[C@@H]1O[SiH3]
Product: CC/C(O[SiH3])=C(/C)C=O
Barrier: 68 ± 1 kcal/mol
Reaction energy: -3 ± 1 kcal/mol

Reactant: CC1=CO[C@H](C)[C@@H]1O[SiH3]
Product: C=CC(O[SiH3])/C(C)=C\O
Barrier: 69 ± 1 kcal/mol
Reaction energy: 13 ± 1 kcal/mol

Reactant: CC1=CO[C@H](C)[C@@H]1O[SiH3]
Product: C/C=C(\O[SiH3])C(C)C=O
Barrier: 70 ± 1 kcal/mol
Reaction energy: 1 ± 1 kcal/mol

Reactant: CC1=CO[C@H](C)[C@@H]1O[SiH3]
Product: C=C[C@H](O[SiH3])[C@@H](C)C=O
Barrier: 73 ± 1 kcal/mol
Reaction energy: 7 ± 1 kcal/mol

Reactant: CC1=CO[C@H](C)[C@@H]1O[SiH3]
Product: CC1=C[OH+]C(C)[C-]1O[SiH3]
Barrier: 86 ± 1 kcal/mol
Reaction energy: 80 ± 1 kcal/mol

* * *

Reactant: C/C(Br)=C1/NP1.C/C=C/C(=O)O
Product: C/C=C/C(O)(O)C(C)(Br)C1=NP1
Barrier: 26 ± 1 kcal/mol
Reaction energy: -4 ± 1 kcal/mol

Reactant: C/C(Br)=C1/NP1.C/C=C/C(=O)O
Product: CC[C@H](C(=O)O)[C@](C)(Br)C1=NP1
Barrier: 31 ± 1 kcal/mol
Reaction energy: -28 ± 1 kcal/mol

Reactant: C/C(Br)=C1/NP1.C/C=C/C(=O)O
Product: C[C@H]1C=C(O)O[C@](C)(Br)[C@]12NP2
Barrier: 32 ± 1 kcal/mol
Reaction energy: -17 ± 1 kcal/mol

Reactant: C/C(Br)=C1/NP1.C/C=C/C(=O)O
Product: C=C(Br)[C@]1([C@H](C)CC(=O)O)NP1
Barrier: 32 ± 1 kcal/mol
Reaction energy: -27 ± 1 kcal/mol

Reactant: C/C(Br)=C1/NP1.C/C=C/C(=O)O
Product: C=C[C@H](C(=O)O)[C@](C)(Br)[C@H]1NP1
Barrier: 38 ± 1 kcal/mol
Reaction energy: -24 ± 1 kcal/mol

Reactant: C/C(Br)=C1/NP1.C/C=C/C(=O)O
Product: C=C(Br)C1(C(O)(O)/C=C/C)NP1
Barrier: 43 ± 1 kcal/mol
Reaction energy: -1 ± 1 kcal/mol

* * *

Reactant: C=C1CC(C)=C(CN)CS1
Product: C=C(CN)C1(C)CC(=S)C1
Barrier: 47 ± 1 kcal/mol
Reaction energy: 20 ± 1 kcal/mol

Reactant: C=C1CC(C)=C(CN)CS1
Product: C=C1CC(=C)[C-](C[NH3+])CS1
Barrier: 49 ± 1 kcal/mol
Reaction energy: 48 ± 1 kcal/mol

Reactant: C=C1CC(C)=C(CN)CS1
Product: C=C(C)C(=C)CN.C=C=S
Barrier: 57 ± 1 kcal/mol
Reaction energy: 42 ± 1 kcal/mol

Reactant: C=C1CC(C)=C(CN)CS1
Product: C[C@]12C[C@@]1(C)/C(=C/N)CS2
Barrier: 60 ± 1 kcal/mol
Reaction energy: 1 ± 1 kcal/mol

Reactant: C=C1CC(C)=C(CN)CS1
Product: CC1=[S+][CH-]C(CN)=C(C)C1
Barrier: 74 ± 1 kcal/mol
Reaction energy: 22 ± 1 kcal/mol

Reactant: C=C1CC(C)=C(CN)CS1
Product: C=C1CC(C)=CCS1.C=N
Barrier: 103 ± 1 kcal/mol
Reaction energy: 23 ± 1 kcal/mol

* * *

Reactant: CO[C@](CN)(C(C)=S)[C@H](S)Cl
Product: COC(C=S)(CN)C(C)=S.Cl
Barrier: 45 ± 1 kcal/mol
Reaction energy: 14 ± 1 kcal/mol

Reactant: CO[C@](CN)(C(C)=S)[C@H](S)Cl
Product: C=N.CO[C@H](C(C)=S)[C@H](S)Cl
Barrier: 107 ± 1 kcal/mol
Reaction energy: 19 ± 1 kcal/mol